Easiest reactions found, calculated (gas phase, no zero-point energy; products apart; closed-shell steps only)

{"reactant": "CC=C=C(C)CS", "reactions_kcal_mol": [{"product": "C/C=C/C1(C)CS1", "barrier": 34, "reaction_energy": -16, "error": 1}, {"product": "C=S.CC#CCC", "barrier": 41, "reaction_energy": 27, "error": 1}, {"product": "CCC1=C(C)CS1", "barrier": 58, "reaction_energy": -15, "error": 2}, {"product": "C=C(C)C#CC.S", "barrier": 58, "reaction_energy": 17, "error": 1, "type": "loss of hydrogen sulfide"}]}


{"reactant": "O=C1CON=C1F", "reactions_kcal_mol": [{"product": "N=C(F)C(=O)C=O", "barrier": 56, "reaction_energy": -27, "error": 2}, {"product": "FC1=NO[C@H]2O[C@@H]12", "barrier": 67, "reaction_energy": 21, "error": 1}, {"product": "O=N/C(F)=C1\\CO1", "barrier": 70, "reaction_energy": 55, "error": 1, "type": "[1,5] shift of a group"}, {"product": "Oc1conc1F", "barrier": 76, "reaction_energy": -6, "error": 1, "type": "[1,3] hydrogen shift"}, {"product": "[O-]c1co[nH+]c1F", "barrier": 97, "reaction_energy": 30, "error": 1, "type": "hydrogen shift"}]}


{"reactant": "O=C1ON=C2OC2=C1Br", "reactions_kcal_mol": [{"product": "N#CC(=O)C(Br)=C1OO1", "barrier": 11, "reaction_energy": -22, "error": 1}]}


{"reactant": "C=C(C)C1(NCC)CB(C)S1", "reactions_kcal_mol": [{"product": "C=C(C)/C(CB(C)[S-])=[NH+]/CC", "barrier": 9, "reaction_energy": 5, "error": 1, "type": "ring opening"}, {"product": "C=BSC(C)(NCC)C(=C)C", "barrier": 76, "reaction_energy": 32, "error": 1}]}